Calculated barriers (gas phase, no zero-point energy; machine-learned potential, ±2 kJ/mol)

reaction, barrier (kJ/mol)
CSC(C)/C(C)=C\Cl -> C/C=C(\C)CCl.C=S | 187
CSC(C)/C(C)=C\Cl -> C/C=C(/C)C(Cl)SC | 241